Calculated reaction energies (gas phase, electronic energies; reactants and products apart; closed-shell steps only; ±0.8 kcal/mol)

[PH3:3].c1ccc(CC2CC[CH:1]=[CH:2]2)cc1>>c1ccc(C[C@@H]2CC[C@H:1]([PH2:3])[CH2:2]2)cc1
broken P3-H4; formed C1-P3, C2-H4
ΔE = -23 kcal/mol

* * *

Nc1ccc(C2CC[CH:1]=[CH:2]2)cc1.[PH3:3]>>Nc1ccc([C@H]2CC[C@H:1]([PH2:3])[CH2:2]2)cc1
broken P3-H4; formed C1-P3, C2-H4
ΔE = -22 kcal/mol

N[c:1]1ccc(C2C=CCC2)c[cH:2]1.[PH3:3]>>N[C@H:1]1C=CC([C@@H]2C=CCC2)=C[C@@H:2]1[PH2:3]
broken P3-H4; formed C1-H4, C2-P3
ΔE = 13 kcal/mol

* * *

COc1ccc(C2CC[CH:1]=[CH:2]2)cc1.[PH3:3]>>COc1ccc([C@@H]2CC[C@H:1]([PH2:3])[CH2:2]2)cc1
broken P3-H4; formed C1-P3, C2-H4
ΔE = -22 kcal/mol

COc1ccc(C2CC[CH:1]=[CH:2]2)cc1.[PH3:3]>>COc1ccc([C@@H]2CC[C@@H:1]([PH2:3])[CH2:2]2)cc1
broken P3-H4; formed C1-P3, C2-H4
ΔE = -22 kcal/mol

* * *

NCC1CC[CH:1]=[CH:2]1.[PH3:3]>>NC[C@@H]1CC[CH2:1][C@@H:2]1[PH2:3]
broken P3-H4; formed C1-H4, C2-P3
ΔE = -22 kcal/mol

NCC1CC[CH:1]=[CH:2]1.[PH3:3]>>NC[C@@H]1CC[C@@H:1]([PH2:3])[CH2:2]1
broken P3-H4; formed C1-P3, C2-H4
ΔE = -22 kcal/mol

NCC1CC[CH:1]=[CH:2]1.[PH3:3]>>NC[C@@H]1CC[CH2:1][C@H:2]1[PH2:3]
broken P3-H4; formed C1-H4, C2-P3
ΔE = -23 kcal/mol

* * *

C[C:1](CC1C=CCC1)=[O:2].[PH3:3]>>C[C@@H:1](C[C@H]1C=CCC1)[O:2][PH2:3]
broken P3-H4; formed C1-H4, O2-P3
ΔE = -14 kcal/mol

* * *

Clc1ccc(C2CC[CH:1]=[CH:2]2)cc1.[PH3:3]>>Clc1ccc([C@H]2CC[CH2:1][C@H:2]2[PH2:3])cc1
broken P3-H4; formed C1-H4, C2-P3
ΔE = -22 kcal/mol

Clc1ccc(C2CC[CH:1]=[CH:2]2)cc1.[PH3:3]>>Clc1ccc([C@H]2CC[C@H:1]([PH2:3])[CH2:2]2)cc1
broken P3-H4; formed C1-P3, C2-H4
ΔE = -22 kcal/mol

Clc1ccc(C2CC[CH:1]=[CH:2]2)cc1.[PH3:3]>>Clc1ccc([C@H]2CC[CH2:1][C@@H:2]2[PH2:3])cc1
broken P3-H4; formed C1-H4, C2-P3
ΔE = -23 kcal/mol

* * *

[PH3:3].c1ccc(C2CC[CH:1]=[CH:2]2)cc1>>c1ccc([C@H]2CC[C@@H:1]([PH2:3])[CH2:2]2)cc1
broken P3-H4; formed C1-P3, C2-H4
ΔE = -22 kcal/mol

[PH3:3].c1ccc(C2CC[CH:1]=[CH:2]2)cc1>>c1ccc([C@H]2CC[CH2:1][C@H:2]2[PH2:3])cc1
broken P3-H4; formed C1-H4, C2-P3
ΔE = -22 kcal/mol

C1=CC(c2cc[cH:2][cH:1]c2)CC1.[PH3:3]>>C1=C[C@H](C2=C[C@H:1]([PH2:3])[CH2:2]C=C2)CC1
broken P3-H4; formed C1-P3, C2-H4
ΔE = 9 kcal/mol

* * *

NC1CC[CH:1]=[CH:2]1.[PH3:3]>>N[C@@H]1CC[C@@H:1]([PH2:3])[CH2:2]1
broken P3-H4; formed C1-P3, C2-H4
ΔE = -22 kcal/mol

NC1CC[CH:1]=[CH:2]1.[PH3:3]>>N[C@H]1CC[C@@H:1]([PH2:3])[CH2:2]1
broken P3-H4; formed C1-P3, C2-H4
ΔE = -22 kcal/mol

NC1CC[CH:1]=[CH:2]1.[PH3:3]>>N[C@H]1CC[CH2:1][C@H:2]1[PH2:3]
broken P3-H4; formed C1-H4, C2-P3
ΔE = -21 kcal/mol

C1=CC([NH2:1])CC1.[PH3:2]>>C1=CC([NH:1][PH2:2])CC1.[H:3][H:4]
broken N1-H3, P2-H4; formed N1-P2, H3-H4
ΔE = 8 kcal/mol